Computed reactions, easiest found (electronic energies, gas phase; reactants and products apart; machine-learned potential)

C=CN(CC)N(C)C

| product | barrier (eV) | reaction energy (eV) | kind |
|---|---|---|---|
| C/C=N/CC.C=NC | 1.78 ± 0.03 | -0.41 ± 0.02 |  |
| C=C.C=CNN(C)C | 3.30 ± 0.02 | 0.93 ± 0.02 | loss of ethylene |

---

CCN1CSC=C(S)C1

| product | barrier (eV) | reaction energy (eV) | kind |
|---|---|---|---|
| C=C(S)C=S.C=NCC | 1.95 ± 0.03 | 1.41 ± 0.03 | retro-[4+2] cycloaddition |
| CCN1CS[C@@H]2S[C@@H]2C1 | 2.15 ± 0.09 | 0.28 ± 0.03 |  |
| CCN1CSCC(=S)C1 | 2.73 ± 0.03 | 0.17 ± 0.03 | [1,3] hydrogen shift |
| C=C.SC1=CSCNC1 | 3.19 ± 0.03 | 0.98 ± 0.03 | loss of ethylene |
| C=NCC(S)(C=S)CC | 3.47 ± 0.03 | 0.63 ± 0.03 |  |

---

C=C/N=C/C=O.C=CC1CCP1

| product | barrier (eV) | reaction energy (eV) | kind |
|---|---|---|---|
| C=C/N=C/C(O)C/C=C1\CCP1 | 1.22 ± 0.04 | -0.76 ± 0.04 | addition |
| C=C/N=C/COC/C=C1\CCP1 | 1.82 ± 0.04 | -0.17 ± 0.04 | addition |